Easiest reactions found, calculated (electronic energies, gas phase; reactants and products apart; closed-shell steps only; from a machine-learned potential)

From CC(C)/N=C(\CC=O)OCN
1. C=N.CC(C)NC(=O)CC=O; activation energy 111 ± 3 kJ/mol, ΔE +13 ± 3 kJ/mol
From CC(=O)OOCF
1. CC(=O)O.O=CF; activation energy 142 ± 2 kJ/mol, ΔE -274 ± 2 kJ/mol  (loss of acetic acid)
2. CC(=O)OC(O)F; activation energy 214 ± 2 kJ/mol, ΔE -298 ± 2 kJ/mol
3. C=C=O.OOCF; activation energy 296 ± 2 kJ/mol, ΔE +150 ± 2 kJ/mol  (loss of ketene)
4. C=C(O)OOCF; activation energy 312 ± 2 kJ/mol, ΔE +105 ± 2 kJ/mol  ([1,3] hydrogen shift)
From CN(C)C.CSCC(=O)SC
1. CSC.CSCC(=O)N(C)C; activation energy 331 ± 3 kJ/mol, ΔE -43 ± 3 kJ/mol
From Br.CC#CCC(=O)SC
1. CC#CCC(=O)Br.CS; activation energy 102 ± 3 kJ/mol, ΔE +31 ± 3 kJ/mol
2. C/C=C(/Br)CC(=O)SC; activation energy 153 ± 3 kJ/mol, ΔE -121 ± 3 kJ/mol  (addition)
3. CSC(=O)C/C=C(\C)Br; activation energy 157 ± 3 kJ/mol, ΔE -125 ± 3 kJ/mol  (addition)
4. CC#CC.CSC(=O)Br; activation energy 256 ± 3 kJ/mol, ΔE +3 ± 3 kJ/mol
From CSC(=O)CCN.c1cc[nH]c1
1. CS[C@@]1(CCN)O[C@H]2C=C[C@@H]1N2; activation energy 149 ± 4 kJ/mol, ΔE +114 ± 4 kJ/mol  ([4+2] cycloaddition)
2. CS.NCCC(=O)n1cccc1; activation energy 212 ± 4 kJ/mol, ΔE +3 ± 4 kJ/mol
3. CSC(=O)C[C@@H](N)[C@@H]1C=CCN1; activation energy 287 ± 9 kJ/mol, ΔE +11 ± 4 kJ/mol  (addition)
4. NCCC(=O)SCC1C=CCN1; activation energy 288 ± 4 kJ/mol, ΔE +16 ± 4 kJ/mol  (addition)
5. CSC(=O)CCNC1CC=CN1; activation energy 288 ± 4 kJ/mol, ΔE +18 ± 4 kJ/mol  (addition)
6. CSC(=O)CCNC1C=CNC1; activation energy 296 ± 4 kJ/mol, ΔE +30 ± 4 kJ/mol  (addition)
7. NCCC(=O)SCC1CC=CN1; activation energy 364 ± 4 kJ/mol, ΔE +3 ± 4 kJ/mol  (addition)
8. CCN.CSC(=O)n1cccc1; activation energy 390 ± 4 kJ/mol, ΔE -5 ± 4 kJ/mol
From CC(C)=C=C[Si](C)(C)C
1. CC(C)=CC1C[Si]1(C)C; activation energy 260 ± 9 kJ/mol, ΔE +50 ± 3 kJ/mol
2. C#CC(C)C.C=[Si](C)C; activation energy 270 ± 3 kJ/mol, ΔE +250 ± 3 kJ/mol
3. C=C(C)/C=C\[Si](C)(C)C; activation energy 296 ± 3 kJ/mol, ΔE -20 ± 3 kJ/mol  ([1,3] hydrogen shift)
4. C=C=C(C)C.C=[Si](C)C; activation energy 371 ± 4 kJ/mol, ΔE +240 ± 3 kJ/mol
5. C.C=[Si](C)C=C=C(C)C; activation energy 398 ± 3 kJ/mol, ΔE +209 ± 3 kJ/mol  (loss of methane)
6. C#C[Si](C)(C)CC(C)C; activation energy 440 ± 3 kJ/mol, ΔE +12 ± 3 kJ/mol